Ring closure (ring of 6): 6 computed examples (electronic energies, gas phase; closed-shell steps only)

(barrier, reaction energy; eV)
O=C=C/C=C\c1ccncc1 | O=C1C=CC=C2C=CN=CC12 | 0.79 ± 0.03 | -0.10 ± 0.03
O=C=C/C=C\c1ccco1 | O=C1C=CC=C2OC=CC12 | 0.74 ± 0.02 | -0.28 ± 0.02
C=C(C)/C=C/C=C=O | CC1=CC=CC(=O)C1 | 2.49 ± 0.09 | -1.14 ± 0.01
O=C=C/C=C\C=O | O=c1cccco1 | 0.47 ± 0.01 | -1.13 ± 0.01
C/C=C1/C=C(C#CF)S1 | CC1C(F)=C=C2C=C1S2 | 3.11 ± 0.03 | 2.57 ± 0.03
C=C(C)C(S)=C=C=S | CC1=C(S)C#CSC1 | 1.78 ± 0.02 | 1.33 ± 0.02